Loss of hydrogen sulfide: 6 computed examples (gas phase, no zero-point energy; products apart; closed-shell steps only; machine-learned potential)

reaction energy, barrier in kcal/mol
- C/C(S)=C(\C)N(S)CCF → CC(=S)/C(C)=N/CCF.S: -1 ± 1, 33 ± 1
- CSCC(O)(S)CO → CSCC(=O)CO.S: 9 ± 1, 49 ± 1
- CC1=CC(S)CON1 → CC1=NOCC=C1.S: 11 ± 1, 49 ± 1
- C[C@@H](C(=O)OCF)[C@@H](O)S → CC(C=O)C(=O)OCF.S: 14 ± 1, 50 ± 1
- C=C[C@@H]1C(C)=C1[C@H](C)S → C=CC1=C(C)C/1=C/C.S: 21 ± 1, 57 ± 2
- CCC(Cl)=C=CS → C#C/C(Cl)=C/C.S: 20 ± 1, 64 ± 1